Calculated reactions, lowest barriers found (gas phase, electronic energies; products apart; closed-shell steps only)

**CCC(N)(C=O)/C(N=O)=N\O**
- CCC(C=O)=C(N=O)N=O.N: Ea = 174 ± 4 kJ/mol, energy change 147 ± 9 kJ/mol  (loss of ammonia)
- CC[C@@]1(N)C(N=O)=NO[C@H]1O: Ea = 186 ± 9 kJ/mol, energy change -31 ± 9 kJ/mol
- CCC(N)(C=O)/C(N=O)=[NH+]\[O-]: Ea = 242 ± 3 kJ/mol, energy change 18 ± 3 kJ/mol  ([1,2] hydrogen shift)
- CC.NC(C=O)=C(N=O)N=O: Ea = 272 ± 3 kJ/mol, energy change 89 ± 3 kJ/mol  (loss of ethane)
- C=C.N/C(C=O)=C(/N=O)NO: Ea = 282 ± 3 kJ/mol, energy change 85 ± 3 kJ/mol  (loss of ethylene)
- C/C=C(C=O)/C(N=O)=N\O.N: Ea = 305 ± 3 kJ/mol, energy change 58 ± 3 kJ/mol  (loss of ammonia)


**C[C@@H]1CC[C@H]1SO**
- CC1CC[CH-][S+]1O: Ea = 228 ± 2 kJ/mol, energy change 48 ± 2 kJ/mol  ([1,2] shift of a group)
- CC1CCC1=S.O: Ea = 248 ± 2 kJ/mol, energy change -1 ± 2 kJ/mol  (loss of water)
- C=CC.C=CSO: Ea = 309 ± 9 kJ/mol, energy change 96 ± 2 kJ/mol  (retro-[2+2] cycloaddition)
- CC(C=S)CCO: Ea = 324 ± 9 kJ/mol, energy change -40 ± 2 kJ/mol


**C[C@@]1(N(O)S)C[C@@H]2[C@H]1C2(Cl)Cl**
- C[C@@]1(N=S)C[C@@H]2[C@H]1C2(Cl)Cl.O: Ea = 167 ± 3 kJ/mol, energy change -35 ± 9 kJ/mol  (loss of water)
- C[C@@]1(N=O)C[C@@H]2[C@H]1C2(Cl)Cl.S: Ea = 220 ± 9 kJ/mol, energy change 52 ± 3 kJ/mol  (loss of hydrogen sulfide)
- C=C(CC1CC1(Cl)Cl)N(O)S: Ea = 308 ± 9 kJ/mol, energy change -20 ± 3 kJ/mol


**FC(F)(F)CC(=S)CCl**
- FC(F)(F)CC1(Cl)CS1: Ea = 221 ± 3 kJ/mol, energy change 4 ± 3 kJ/mol
- FC(F)(F)/C=C(\S)CCl: Ea = 264 ± 3 kJ/mol, energy change 17 ± 3 kJ/mol  ([1,3] hydrogen shift)
- F.FC(F)=CC(=S)CCl: Ea = 300 ± 3 kJ/mol, energy change 113 ± 3 kJ/mol  (loss of hydrogen fluoride)
- C=C(F)F.FC(=S)CCl: Ea = 311 ± 3 kJ/mol, energy change 158 ± 3 kJ/mol


**FC(F)CC=S**
- FC(F)/C=C/S: Ea = 245 ± 2 kJ/mol, energy change 6 ± 2 kJ/mol
- FC(F)/C=C\S: Ea = 254 ± 2 kJ/mol, energy change 9 ± 2 kJ/mol  ([1,3] hydrogen shift)
- F.F/C=C\C=S: Ea = 280 ± 2 kJ/mol, energy change 68 ± 2 kJ/mol  (loss of hydrogen fluoride)
- C=CF.FC=S: Ea = 293 ± 2 kJ/mol, energy change 122 ± 2 kJ/mol
- FS[C@@H]1C[C@H]1F: Ea = 344 ± 2 kJ/mol, energy change 120 ± 2 kJ/mol


**CS(=O)(=O)CC=S**
- CS(=O)(=O)/C=C\S: Ea = 224 ± 2 kJ/mol, energy change 3 ± 2 kJ/mol  ([1,3] hydrogen shift)
- CS(=O)(O)=CC=S: Ea = 228 ± 2 kJ/mol, energy change 131 ± 2 kJ/mol  ([1,3] hydrogen shift)
- C=S1(=O)CC(S)O1: Ea = 264 ± 2 kJ/mol, energy change 206 ± 2 kJ/mol
- C=S(C)(=O)OC=S: Ea = 266 ± 2 kJ/mol, energy change 202 ± 2 kJ/mol  ([1,3] shift of a group)
- C=S(=O)(O)CC=S: Ea = 271 ± 2 kJ/mol, energy change 195 ± 2 kJ/mol  ([1,3] hydrogen shift)